Calculated start, saddle point and product (electronic energies, gas phase; ±1.8 kJ/mol)

C=NC/C(N)=N/C → C/N=C1/CNCN1

16
reactant, positions in Å
C 1.279 2.346 -1.329
N 0.246 1.840 -0.800
C -0.091 0.478 -1.182
C -0.307 -0.383 0.035
N -0.987 0.238 1.057
N 0.069 -1.602 -0.004
C -0.233 -2.402 1.169
H 1.558 3.361 -1.070
H 1.906 1.805 -2.041
H -1.032 0.522 -1.735
H 0.664 -0.001 -1.808
H -0.948 -0.191 1.965
H -0.924 1.243 1.051
H -1.304 -2.412 1.393
H 0.088 -3.425 0.999
H 0.293 -2.034 2.058

16
transition state, 207 kJ/mol above the reactant
C 0.843 2.411 -0.818
N -0.183 1.690 -1.028
C -0.111 0.259 -1.296
C -0.152 -0.452 0.067
N -0.225 0.406 1.084
N -0.113 -1.744 -0.072
C -0.193 -2.476 1.176
H 0.730 3.403 -0.412
H 1.816 2.003 -1.047
H -0.961 -0.028 -1.908
H 0.816 0.052 -1.826
H -0.273 -0.109 1.957
H -1.072 2.017 -0.669
H -1.134 -2.286 1.710
H -0.132 -3.543 0.973
H 0.624 -2.217 1.864

16
product, -27 kJ/mol relative to the reactant
C 0.440 1.763 0.079
N -0.149 1.714 -1.247
C -0.093 0.294 -1.615
C -0.095 -0.463 -0.304
N 0.058 0.489 0.695
N -0.216 -1.723 -0.196
C -0.151 -2.245 1.158
H 0.060 2.609 0.645
H 1.526 1.848 -0.009
H -0.923 0.008 -2.254
H 0.837 0.082 -2.145
H 0.503 0.201 1.551
H -1.122 1.982 -1.166
H -0.904 -1.783 1.806
H -0.324 -3.317 1.143
H 0.832 -2.074 1.612

Changing bonds at start, saddle and product (Å; atoms numbered as listed): N5–H13 1.01, 2.53, 2.66; C1–N5 3.91, 2.96, 1.47; N2–H13 2.27, 1.01, 1.01


CC1C=NC1 → C=N/C=C/C (ring opening)

12
reactant, positions in Å
C -0.452 -0.927 1.032
C 0.233 -0.384 -0.207
C 1.220 0.737 -0.025
N 0.620 1.668 -0.682
C -0.504 0.732 -0.997
H -0.808 -0.111 1.661
H 0.230 -1.537 1.623
H -1.306 -1.546 0.761
H 0.601 -1.195 -0.837
H 2.172 0.829 0.489
H -1.445 1.060 -0.558
H -0.629 0.574 -2.066

12
transition state, 142 kJ/mol above the reactant
C -0.255 -1.151 1.221
C 0.204 -0.404 0.003
C 0.974 0.794 0.024
N 0.732 1.501 -1.061
C -0.511 1.016 -1.384
H -0.563 -0.478 2.018
H 0.542 -1.791 1.606
H -1.096 -1.798 0.980
H 0.357 -1.000 -0.887
H 1.665 1.109 0.800
H -1.324 1.198 -0.696
H -0.790 0.907 -2.429

12
product, -19 kJ/mol relative to the reactant
C 0.148 -1.255 1.565
C 0.131 -0.563 0.240
C 0.444 0.725 0.072
N 0.505 1.371 -1.177
C -0.507 1.276 -1.939
H 0.405 -0.563 2.365
H 0.870 -2.073 1.576
H -0.828 -1.688 1.788
H -0.109 -1.154 -0.637
H 0.764 1.337 0.906
H -1.425 0.770 -1.634
H -0.463 1.718 -2.928

Changing bonds at start, saddle and product (Å; atoms numbered as listed): C2–C5 1.55, 2.11, 2.92